Isomers, calculated energies in kcal/mol (gas phase, electronic energies; best shapes found; from a machine-learned potential, ±0.6 kcal/mol)

CCS[C@@H]1CCN[C@@H]1C  0.0
C=N[C@H](C)[C@@H](C)SCC  11.1
CCS[C-]1CC[NH2+]C1C  58.1
C/C=N/CC[CH-][SH+]CC  67.3

---

C=CC(C(=O)OC)C(C)C  0.0
C=CCC(C)CC(=O)OC  0.1
COC(=O)[C@@H]1[C@H](C)C[C@@H]1C  1.8